Computed reactions, easiest found (gas phase, no zero-point energy; reactants and products apart)

reactant: C=C(S)C1=CC1.COC1=CNS1
product: C=C(S)C1(C2(OC)C=NS2)CC1
barrier: 17 ± 1 kcal/mol
reaction energy: -58 ± 1 kcal/mol

reactant: C=C(S)C1=CC1.COC1=CNS1
product: CO[C@@]12SN[C@@H]1CC(S)=C1C[C@H]12
barrier: 22 ± 1 kcal/mol
reaction energy: -55 ± 1 kcal/mol

reactant: C=C(S)C1=CC1.COC1=CNS1
product: CO[C@@]12CC(S)=C3C[C@H]3[C@@H]1NS2
barrier: 23 ± 1 kcal/mol
reaction energy: -52 ± 1 kcal/mol

reactant: C=C(NC(O)S)SN
product: C/C(=[NH+]\C(O)[S-])SN
barrier: 18 ± 1 kcal/mol
reaction energy: 6 ± 1 kcal/mol

reactant: C=C(NC(O)S)SN
product: CC(=N)SN.O=CS
barrier: 26 ± 1 kcal/mol
reaction energy: -3 ± 1 kcal/mol

reactant: C=C(NC(O)S)SN
product: C=C(NC=O)SN.S
barrier: 29 ± 1 kcal/mol
reaction energy: -2 ± 1 kcal/mol

reactant: C=C(NC(O)S)SN
product: C=C(NC=S)SN.O
barrier: 36 ± 1 kcal/mol
reaction energy: 1 ± 1 kcal/mol

reactant: C=C(NC(O)S)SN
product: C=C(N)SN.O=CS
barrier: 42 ± 1 kcal/mol
reaction energy: 7 ± 1 kcal/mol

reactant: CC1=C(CN)C=C=NC1O
product: C=C1C(C[NH3+])=C[C-]=NC1O
barrier: 44 ± 1 kcal/mol
reaction energy: 38 ± 1 kcal/mol

reactant: CC1=C(CN)C=C=NC1O
product: CC1=C(CN)C=[C-]/[N+]1=C/O
barrier: 50 ± 2 kcal/mol
reaction energy: 8 ± 1 kcal/mol

reactant: CC1=C(CN)C=C=NC1O
product: Cc1cnc#cc1CN.O
barrier: 69 ± 1 kcal/mol
reaction energy: 12 ± 1 kcal/mol

reactant: C=C(C)/C=C(/C)OC(C)=O
product: CC(=O)/C=C(/C)CC(C)=O
barrier: 34 ± 1 kcal/mol
reaction energy: -5 ± 1 kcal/mol

reactant: C=C(C)/C=C(/C)OC(C)=O
product: C=C1C=C(C)OC(C)OC1
barrier: 67 ± 1 kcal/mol
reaction energy: 14 ± 1 kcal/mol

reactant: C=C(C)/C=C(/C)OC(C)=O
product: C=C1OCC(C)C=C(C)O1
barrier: 68 ± 1 kcal/mol
reaction energy: 21 ± 1 kcal/mol

reactant: NCC(N)(C=S)OP
product: NCC(=[NH2+])C(S)P[O-]
barrier: 15 ± 1 kcal/mol
reaction energy: -11 ± 1 kcal/mol

reactant: NCC(N)(C=S)OP
product: NC[C@@]1(OP)N[C@H]1S
barrier: 47 ± 1 kcal/mol
reaction energy: 15 ± 1 kcal/mol

reactant: C/C(CCBr)=C(/P)Cl
product: C[C@@]1(CCBr)P[C@H]1Cl
barrier: 52 ± 2 kcal/mol
reaction energy: 0 ± 1 kcal/mol

reactant: C/C(CCBr)=C(/P)Cl
product: CC(=C=P)CCBr.Cl
barrier: 59 ± 1 kcal/mol
reaction energy: 24 ± 1 kcal/mol

reactant: C/C(CCBr)=C(/P)Cl
product: Br.C=C/C(C)=C(\P)Cl
barrier: 60 ± 1 kcal/mol
reaction energy: 19 ± 1 kcal/mol

reactant: C/C(CCBr)=C(/P)Cl
product: CC(CCBr)C(=P)Cl
barrier: 62 ± 1 kcal/mol
reaction energy: 1 ± 1 kcal/mol

reactant: C/C(CCBr)=C(/P)Cl
product: CC1(C(P)(Cl)Br)CC1
barrier: 63 ± 1 kcal/mol
reaction energy: 12 ± 1 kcal/mol

reactant: C/C(CCBr)=C(/P)Cl
product: C=C(C)C(=P)Cl.CBr
barrier: 74 ± 1 kcal/mol
reaction energy: 22 ± 1 kcal/mol

reactant: C/C(CCBr)=C(/P)Cl
product: C/C(Cl)=C(/P)CCBr
barrier: 82 ± 1 kcal/mol
reaction energy: 0 ± 1 kcal/mol

reactant: CC(N)C(=C=CF)CN
product: C=N.CC(N)C#CCF
barrier: 52 ± 1 kcal/mol
reaction energy: 23 ± 1 kcal/mol

reactant: CC(N)C(=C=CF)CN
product: C=CN.NCC#CCF
barrier: 59 ± 1 kcal/mol
reaction energy: 23 ± 1 kcal/mol

reactant: CC(N)C(=C=CF)CN
product: C#C/C(CN)=C(/C)N.F
barrier: 67 ± 1 kcal/mol
reaction energy: -1 ± 1 kcal/mol

reactant: CC(N)C(=C=CF)CN
product: C[C@@H]1N[C@@H](F)C=C1CN
barrier: 71 ± 1 kcal/mol
reaction energy: -36 ± 1 kcal/mol

reactant: CC(N)C(=C=CF)CN
product: C[C@@H](N)C#C[C@H](F)CN
barrier: 78 ± 2 kcal/mol
reaction energy: -3 ± 1 kcal/mol

reactant: CC(N)C(=C=CF)CN
product: NCC1=C[C@@H](F)C[C@@H]1N
barrier: 106 ± 1 kcal/mol
reaction energy: -34 ± 1 kcal/mol

reactant: C=CCC(Cl)Cl.C=CSC(=N)O
product: C=CSC(=O)NC(C)CC(Cl)Cl
barrier: 29 ± 1 kcal/mol
reaction energy: -37 ± 1 kcal/mol

reactant: C=CCC(Cl)Cl.C=CSC(=N)O
product: C=CSC(=O)NCCCC(Cl)Cl
barrier: 31 ± 1 kcal/mol
reaction energy: -38 ± 1 kcal/mol

reactant: C=CCC(Cl)Cl.C=CSC(=N)O
product: N=C(O)SCCC/C=C/C(Cl)Cl
barrier: 38 ± 1 kcal/mol
reaction energy: -25 ± 1 kcal/mol

reactant: C=CCC(Cl)Cl.C=CSC(=N)O
product: C=CSC(N)(O)C/C=C/C(Cl)Cl
barrier: 45 ± 1 kcal/mol
reaction energy: -11 ± 1 kcal/mol

reactant: F[C@@]1([C@@H]2C=NSC2)CS1
product: F/C(=C/S)C1C=NSC1
barrier: 54 ± 2 kcal/mol
reaction energy: 4 ± 1 kcal/mol

reactant: F[C@@]1([C@@H]2C=NSC2)CS1
product: F/C(CS)=C1/C=NSC1
barrier: 58 ± 1 kcal/mol
reaction energy: -2 ± 1 kcal/mol

reactant: F[C@@]1([C@@H]2C=NSC2)CS1
product: C1=NSC/C1=C1\CS1.F
barrier: 66 ± 1 kcal/mol
reaction energy: 16 ± 1 kcal/mol

reactant: F[C@@]1([C@@H]2C=NSC2)CS1
product: FCC(=S)C1C=NSC1
barrier: 69 ± 1 kcal/mol
reaction energy: 3 ± 1 kcal/mol

reactant: F[C@@]1([C@@H]2C=NSC2)CS1
product: C1=NSCC1C1=CS1.F
barrier: 73 ± 1 kcal/mol
reaction energy: 44 ± 1 kcal/mol

reactant: F[C@@]1([C@@H]2C=NSC2)CS1
product: C/C(=C\N=S)C1(F)CS1
barrier: 83 ± 1 kcal/mol
reaction energy: 31 ± 2 kcal/mol

reactant: CC(C)=C=C(CN)OCCN
product: CC(C)C#CCN.NCC=O
barrier: 51 ± 1 kcal/mol
reaction energy: 10 ± 1 kcal/mol

reactant: CC(C)=C=C(CN)OCCN
product: C=C(C)C#CCN.NCCO
barrier: 71 ± 1 kcal/mol
reaction energy: 18 ± 1 kcal/mol

reactant: CC(C)=C=C(CN)OCCN
product: CC1(C)C=C(OCCN)CN1
barrier: 79 ± 1 kcal/mol
reaction energy: -23 ± 1 kcal/mol

reactant: CC(C)=C=C(CN)OCCN
product: CC(C)=C=C=CN.NCCO
barrier: 85 ± 1 kcal/mol
reaction energy: 21 ± 1 kcal/mol

reactant: CC(=C=S)C(S)Cl
product: CC(=C=S)C=S.Cl
barrier: 28 ± 1 kcal/mol
reaction energy: 6 ± 1 kcal/mol

reactant: CC(=C=S)C(S)Cl
product: C/C(=C\S)C(=S)Cl
barrier: 29 ± 1 kcal/mol
reaction energy: -13 ± 1 kcal/mol

reactant: CC(=C=S)C(S)Cl
product: CC#CS.S=CCl
barrier: 46 ± 1 kcal/mol
reaction energy: 34 ± 1 kcal/mol

reactant: CC(=C=S)C(S)Cl
product: C[C@@H]1C(=S)S[C@@H]1Cl
barrier: 51 ± 1 kcal/mol
reaction energy: -17 ± 1 kcal/mol

reactant: C=CONCF.C=NC1=C(C)C1
product: C[C@@]12CC1=NC[C@@H](ONCF)C2
barrier: 25 ± 1 kcal/mol
reaction energy: -44 ± 1 kcal/mol

reactant: C=CONCF.C=NC1=C(C)C1
product: C=N[C@@]1([C@H](C)ONCF)C=C1C
barrier: 42 ± 1 kcal/mol
reaction energy: -28 ± 1 kcal/mol

reactant: C=CONCF.C=NC1=C(C)C1
product: C=CON(CF)CNC1=C(C)C1
barrier: 56 ± 1 kcal/mol
reaction energy: -19 ± 1 kcal/mol

reactant: C=CONCF.C=NC1=C(C)C1
product: C=CON[C@@H](F)[C@]1(C)C/C1=N/C
barrier: 61 ± 2 kcal/mol
reaction energy: -38 ± 1 kcal/mol